Calculated reactions, lowest barriers found (gas phase, electronic energies; relative to the pair in contact; products in contact; closed-shell steps only; from a machine-learned potential)

**C=C[O-].N#Cc1ccc(CBr)cc1**
- C=COCc1ccc(C#N)cc1.[Br-]: barrier 7.7 ± 1.0 kcal/mol   ΔE -28.6 ± 1.0 kcal/mol
- C=CO.N#Cc1ccc([CH-]Br)cc1: barrier 10.1 ± 0.9 kcal/mol   ΔE 7.4 ± 0.9 kcal/mol
- C=COC1C=C(CBr)[CH-]C=C1C#N: barrier 15.9 ± 0.9 kcal/mol   ΔE 14.3 ± 0.9 kcal/mol
**CS(=O)(=O)CBr.[CH2-]C#N**
- CC#N.CS(=O)([O-])=CBr: barrier 4.7 ± 0.6 kcal/mol   ΔE -7.3 ± 0.6 kcal/mol
- C=S(=O)([O-])CBr.CC#N: barrier 10.2 ± 0.6 kcal/mol   ΔE -3.5 ± 0.6 kcal/mol
- CS(=O)([O-])(CBr)CC#N: barrier 30.3 ± 0.6 kcal/mol   ΔE 20.1 ± 0.7 kcal/mol
**CC#[O+].COCCBr**
- C=C=O.CO.[CH2+]CBr: barrier 78.3 ± 2.1 kcal/mol   ΔE 76.1 ± 2.1 kcal/mol